Calculated reactions, lowest barriers found (gas phase, no zero-point energy; reactants and products apart)

product, reaction energy, barrier (kcal/mol)

N.S=C=NCc1ccco1
N/C(S)=N\Cc1ccco1	-5.3 ± 0.7	32.7 ± 0.7

CC(C)(F)C(O)=C=S
CC(C)=C(O)C(F)=S	-17.1 ± 0.6	49.2 ± 0.6
CC(C)(F)C(=O)C=S	-13.5 ± 0.6	52.4 ± 2.1
C=C(C)F.OC#CS	42.2 ± 0.6	61.4 ± 0.6
CC(=S)/C(O)=C(/C)F	-16.3 ± 0.6	76.7 ± 0.6

CS(=O)(=O)CN=C=S.F
CS(=O)(O)(F)CN=C=S	33.1 ± 0.7	34.9 ± 0.7
CS(=O)(=O)CNC(F)=S	-10.7 ± 0.6	40.6 ± 0.6
CS(=O)(=O)C/N=C(\F)S	1.9 ± 0.6	43.0 ± 0.6